Calculated start, saddle point and product (electronic energies, gas phase; from a machine-learned potential, ±0.6 kcal/mol)

CC[C@]1(N(Cl)Br)O[C@H]1O → CCC(=O)C=O.ClNBr

Reactant (Å):
C -2.00 0.11 -0.30
C -0.91 -0.08 0.74
C 0.47 0.11 0.18
N 1.64 -0.29 0.97
Cl 1.59 0.49 2.53
Br 1.59 -2.18 1.21
O 0.73 1.38 -0.42
C 0.85 0.21 -1.24
O 2.08 -0.11 -1.71
H -2.98 0.06 0.17
H -1.96 -0.66 -1.07
H -1.91 1.08 -0.78
H -1.03 0.64 1.55
H -0.98 -1.08 1.18
H 0.10 0.13 -2.01
H 2.68 -0.11 -0.96

Transition state (Å), 28.4 kcal/mol above it:
C -2.10 0.16 -0.27
C -0.91 -0.28 0.58
C 0.37 0.27 0.01
N 1.68 -0.26 0.84
Cl 2.13 0.83 2.09
Br 1.66 -2.05 1.46
O 0.49 1.56 -0.18
C 0.92 0.05 -1.36
O 2.15 -0.17 -1.47
H -3.03 -0.18 0.18
H -2.05 -0.25 -1.27
H -2.12 1.25 -0.35
H -1.01 0.11 1.59
H -0.87 -1.37 0.64
H 0.31 0.25 -2.23
H 2.34 -0.25 -0.23

Product (Å), at -1.4 kcal/mol:
C -2.26 0.75 -0.79
C -1.25 0.35 0.29
C 0.15 0.50 -0.23
N 2.15 -0.88 1.42
Cl 2.40 0.02 2.89
Br 3.26 -2.43 1.41
O 0.89 1.42 0.03
C 0.64 -0.60 -1.20
O 1.81 -0.72 -1.48
H -3.27 0.61 -0.42
H -2.15 0.16 -1.69
H -2.14 1.80 -1.06
H -1.35 0.98 1.17
H -1.40 -0.69 0.58
H -0.12 -1.28 -1.60
H 2.59 -0.29 0.71

Changing bonds at start, saddle and product (Å; atoms numbered as listed): C3-N4 1.47, 1.65, 2.94; O7-C8 1.43, 1.96, 2.38; O9-H16 0.97, 1.25, 2.37; N4-H16 2.20, 1.26, 1.02